Calculated reactions (electronic energies, gas phase; relative to separate molecules)

reaction, barrier (eV)
C#COC1C/C1=N\C>>CN=C=CCC=C=O,1.39 ± 0.03
C#COC1C/C1=N\C>>C=C=O.CN=C1C=C1,1.52 ± 0.02
C#COC1C/C1=N\C>>C#CO.CN=C1C=C1,3.06 ± 0.02
O/C=N/C(S)Cl.O=C/C=C\CF>>O=CN([C@H](S)Cl)[C@H](O)/C=C\CF,0.32 ± 0.04
O/C=N/C(S)Cl.O=C/C=C\CF>>O=CC[C@H](CF)N(C=O)[C@@H](S)Cl,1.21 ± 0.04
O/C=N/C(S)Cl.O=C/C=C\CF>>O=C[C@H](/C=C/F)[C@H](O)N[C@@H](S)Cl,1.69 ± 0.04
CC(=O)OC(CC(C)C)N=O>>CC(C)CC1=NOC(C)(O)O1,1.75 ± 0.03
CC(=O)OC(CC(C)C)N=O>>CC(=O)O/C(CC(C)C)=N/O,3.04 ± 0.03
CC(=O)OC(CC(C)C)N=O>>CC(=O)O.CC(C)/C=C/N=O,3.27 ± 0.03
CC(=O)OC(CC(C)C)N=O>>C=C=O.CC(C)CC(O)N=O,3.44 ± 0.03
CC(=O)OC(CC(C)C)N=O>>CC1(C)C[C@H](N=O)O[C@@]1(C)O,3.85 ± 0.03
N/C=C1/C(=S)PC1Cl>>Cl.N=CC1=CPC1=S,1.04 ± 0.02
CC(O)(F)CO>>CC(=O)CO.F,1.88 ± 0.02
CC(O)(F)CO>>C=C(O)CO.F,2.20 ± 0.02
CC(O)(F)CO>>C/C(O)=C/O.F,2.32 ± 0.02
CC(O)(F)CO>>CC(O)(O)CF,3.17 ± 0.02
CC(O)(F)CO>>C=C(F)CO.O,3.35 ± 0.02
C=C(CC[SiH3])NC(N)Cl>>C=C(CC[SiH3])/N=C\N.Cl,0.44 ± 0.03
C=C(CC[SiH3])NC(N)Cl>>C=C(CC[SiH3])NC=[NH2+].[Cl-],0.46 ± 0.03
C=C(CC[SiH3])NC(N)Cl>>C=C(CC[SiH3])/N=C/N.Cl,2.09 ± 0.03
C=C(CC[SiH3])NC(N)Cl>>CC(=N)CC[SiH3].N=CCl,2.12 ± 0.03
C=C(CC[SiH3])NC(N)Cl>>C=C(CC[SiH3])NC=N.Cl,2.39 ± 0.03
C=C(CC[SiH3])NC(N)Cl>>C=C(CC[SiH3])/N=C\Cl.N,2.62 ± 0.03
C=C(CC[SiH3])NC(N)Cl>>C/C(CC[SiH3])=N/C(N)Cl,2.85 ± 0.03